Loss of carbon monoxide, calculated (gas phase, no zero-point energy; products apart; closed-shell steps only)

reaction energy in kJ/mol
- C[C@]1(P)CN(C=O)[Si@@]12N[SiH2]2 → C[C@]1(P)CN[Si@@]12N[SiH2]2.[C-]#[O+]: 61 ± 3
- C=C(N=O)C(C)(O)C=O → C/C(O)=C(/C)N=O.[C-]#[O+]: -45 ± 3
- C=C(N=O)C(C)(O)C=O → CC(=O)/C(C)=N\O.[C-]#[O+]: -108 ± 3
- N=CN(O)C(=N)C=O → N=CN(O)[C]N.[C-]#[O+]: 76 ± 2
- N=CC(Cl)C(=O)Cl → N=CC(Cl)Cl.[C-]#[O+]: 37 ± 2
- CC(C)(O)C(=O)C=O → CC(C)(O)[C]O.[C-]#[O+]: 204 ± 1